Calculated reactions, lowest barriers found (gas phase, electronic energies; reactants and products apart; from a machine-learned potential)

product, barrier, reaction energy (kcal/mol)

# NC(=O)CC(=O)CC(O)C(F)(F)F
C=C(O)CC(N)=O.O=CC(F)(F)F	41.8 ± 0.9	+32.7 ± 0.9
C=C(O)CC(O)C(F)(F)F.N=C=O	44.5 ± 0.9	+27.4 ± 0.9  (loss of isocyanic acid)
N=C(O)CC(=O)CC(O)C(F)(F)F	46.5 ± 0.9	+12.6 ± 0.9  ([1,3] hydrogen shift)
N/C(O)=C\C(=O)CC(O)C(F)(F)F	53.9 ± 0.9	+7.5 ± 0.9  ([1,3] hydrogen shift)
NC(=O)CC(=O)/C=C/C(F)(F)F.O	64.4 ± 0.9	+15.4 ± 0.9  (loss of water)
NC(=O)C/C(O)=C/C(O)C(F)(F)F	70.4 ± 0.9	+6.8 ± 0.9  ([1,3] hydrogen shift)
CC(N)=O.O=C1CC(C(F)(F)F)O1	81.5 ± 1.0	+14.9 ± 0.9
CC(=O)CC(N)=O.O=CC(F)(F)F	100.3 ± 0.9	+22.5 ± 0.9

# C#CC(BC)CO
CBC=C=CCO	10.0 ± 0.5	-7.2 ± 0.5  ([1,3] shift of a group)
C=C=CBC.C=O	39.4 ± 0.5	+12.2 ± 0.5  (loss of formaldehyde)
CB1C/C1=C\CO	42.5 ± 0.5	+2.5 ± 0.5
C#CC(=C)BC.O	50.9 ± 0.5	+6.5 ± 0.5  (loss of water)

# C=NC1(P)C=C1C(C)(C)C
CC(C)(C)C1=CC(P)=NC1	32.6 ± 0.7	-55.1 ± 0.7  ([1,3] shift of a group)
C#N.CC(C)(C)C1=C(P)C1	41.8 ± 0.7	+0.8 ± 0.7  (loss of hydrogen cyanide)
C=NC(=P)C(=C)C(C)(C)C	53.3 ± 2.1	-29.4 ± 0.7
C=N[C@@]12C[C@]1(C(C)(C)C)P2	58.2 ± 2.1	-16.4 ± 0.7
CN1PC12C=C2C(C)(C)C	59.0 ± 0.7	+6.9 ± 0.7

# C/N=C\CC1NO1
C/N=C\CC(N)=O	38.1 ± 2.1	-70.4 ± 0.5
C=CN(C)NC=O	57.5 ± 0.5	-38.4 ± 0.5
C/N=C\C=C\NO	63.0 ± 0.5	-11.4 ± 0.5

# CCN(C)SCl.OC1=C2NC12Cl
CCN(CC1NC(Cl)=C1O)SCl	34.2 ± 0.8	-73.1 ± 0.8

# CSCC(=O)CCO
C=C(O)CCO.C=S	49.9 ± 0.6	+35.2 ± 0.6
CSCC1(O)CCO1	53.1 ± 0.6	+12.9 ± 0.6
C=CC(=O)CSC.O	62.2 ± 0.6	+11.2 ± 0.6  (loss of water)
CS/C=C(\O)CCO	67.8 ± 0.6	+4.8 ± 0.6  ([1,3] hydrogen shift)
CSC/C(O)=C/CO	71.9 ± 0.6	+9.3 ± 0.6  ([1,3] hydrogen shift)
CSC.O=C1CCO1	85.0 ± 0.6	+12.5 ± 0.6
C=O.CSCC(C)=O	95.5 ± 0.6	+17.9 ± 0.6  (loss of formaldehyde)